Computed reactions and their energies (electronic energies, gas phase; reactants and products apart; closed-shell steps only; ±2 kJ/mol)

C/N=C1\O[C@H](N)C[C@H](C)[C@H]1C
- C/N=C(\O)[C@H](C)[C@@H](C)CC=N: ΔE +49 kJ/mol
CC(C)CC(C)C#N
- C=C(C)C.CC=C=N: ΔE +208 kJ/mol
- CC(=C=N)CC(C)C: ΔE +112 kJ/mol
- C#N.C/C=C/C(C)C: ΔE +127 kJ/mol  (loss of hydrogen cyanide)
- C[C@H]1CC(=N)[C@H](C)C1: ΔE +7 kJ/mol
- C=CCC(C)C.[C-]#[NH+]: ΔE +199 kJ/mol
- CC1CC(C)(C)C1=N: ΔE +80 kJ/mol
- CC(C)[C@H]1C(=N)[C@@H]1C: ΔE +160 kJ/mol
C=CC(P)OC.CC/N=C(/C)S
- C/C=N/[C@](C)(S)CC[C@H](P)OC: ΔE -91 kJ/mol  (addition)
CCCN(C)PC
- C=P.CCCNC: ΔE +138 kJ/mol
- C=CC.CNPC: ΔE +73 kJ/mol  (loss of propene)
CC(CO)CCF
- C=CC(C)CO.F: ΔE +47 kJ/mol  (loss of hydrogen fluoride)
- C=C(C)CCF.O: ΔE +41 kJ/mol  (loss of water)
- C=O.CCCCF: ΔE +78 kJ/mol  (loss of formaldehyde)
- C=C(C)CO.CF: ΔE +101 kJ/mol  (loss of fluoromethane)
- CCC(O)CCF: ΔE -13 kJ/mol
CCC(O)(Cl)C(=O)Cl
- CCC(=O)C(O)(Cl)Cl: ΔE +30 kJ/mol
- CCC(=O)C(=O)Cl.Cl: ΔE +47 kJ/mol  (loss of hydrogen chloride)
- C/C=C(/O)C(=O)Cl.Cl: ΔE +74 kJ/mol  (loss of hydrogen chloride)
- C/C=C(/O)Cl.Cl.[C-]#[O+]: ΔE +118 kJ/mol
- C/C=C(\Cl)C(=O)Cl.O: ΔE +64 kJ/mol  (loss of water)
C=C[C@](O)(NC)[C@@H](N)CC
- C/C=C(\O)NC.CCC=N: ΔE +69 kJ/mol
- CC[C@H](N)[C@]1(O)[C@H](C)N1C: ΔE +38 kJ/mol
- C=C.CCC(N)/C(O)=N/C: ΔE +60 kJ/mol  (loss of ethylene)
- C=CC(O)(C=N)NC.CC: ΔE +97 kJ/mol  (loss of ethane)
C=C(O)/C=C\C.S=CC1=CC1
- C/C=C\C(=O)CSCC1=CC1: ΔE -124 kJ/mol  (addition)
- C/C=C\C(=O)CC1(C=S)CC1: ΔE -256 kJ/mol  (addition)
- C=CC(C(=C)O)C1(C=S)CC1: ΔE -196 kJ/mol  (addition)
- CC=C=C(O)CSCC1=CC1: ΔE -23 kJ/mol  (addition)